Calculated reactions and barriers (gas phase, no zero-point energy; reactants and products apart; closed-shell steps only)

CS[C:4]#C[CH:3](O)[CH2:2][CH3:1]>>CS[CH:4]=C=[CH:3]O.[CH2:1]=[CH2:2]
broken C1-H5, C2-C3; formed C4-H5
barrier 2.61 ± 0.02 eV, ΔE = 1.09 ± 0.02 eV

CCC(O)[C:1]#C[S:2][CH3:3]>>CCC(O)[C:1](=C=[S:2])[CH3:3]
broken S2-C3; formed C1-C3
barrier 2.89 ± 0.09 eV, ΔE = -0.68 ± 0.02 eV

CSC#C[CH:2]([CH2:1]C)[OH:3]>>CSC#C/[CH:2]=[CH:1]/C.[OH2:3]
broken C1-H4, C2-O3; formed O3-H4
barrier 3.03 ± 0.02 eV, ΔE = 0.38 ± 0.02 eV

CC[CH:1]([OH:2])[C:3]#CSC>>CC[CH:1]=[O:2].CSC#[CH:3]
broken C1-C3, O2-H4; formed C3-H4
barrier 3.21 ± 0.02 eV, ΔE = 0.69 ± 0.02 eV

CCC([OH:1])[C:2]#[C:3]SC>>CCC1[O:1]/[C:2]1=[CH:3]/SC
broken O1-H4; formed O1-C2, C3-H4
barrier 3.40 ± 0.02 eV, ΔE = 0.19 ± 0.02 eV

CS[C:4]#[C:3][CH:2](O)C[CH3:1]>>CS[CH:4]1[CH2:1]C[C:2](O)=[CH:3]1
broken C1-H5, C2-H6; formed C1-C4, C3-H6, C4-H5
barrier 3.42 ± 0.03 eV, ΔE = -1.44 ± 0.02 eV

FC1(Cl)C[N:1]=[N:2]1.SC(=[NH:3])[NH2:4]>>FC1(Cl)C[N:1]([NH:3]C(S)=[NH:4])[NH:2]1
broken N4-H5; formed N1-N3, N2-H5
barrier 1.33 ± 0.03 eV, ΔE = 0.04 ± 0.03 eV

C[C:1](C)([NH2:2])[CH:3](N)C#[N:4]>>C[C:1](C)=[NH:2].N[CH:3]=C=[NH:4]
broken C1-C3, N2-H5; formed N4-H5
barrier 2.46 ± 0.02 eV, ΔE = 2.12 ± 0.02 eV

CC(C)([NH2:1])[CH:2](N)C#N>>CC(C)([NH3+:1])[C-:2](N)C#N
broken C2-H3; formed N1-H3
barrier 2.57 ± 0.03 eV, ΔE = 2.14 ± 0.03 eV

C[C:2](N)([CH3:1])[CH:3](N)C#[N:4]>>C[C:2](N)=[CH2:1].N[CH:3]=C=[NH:4]
broken C1-H5, C2-C3; formed N4-H5
barrier 2.81 ± 0.02 eV, ΔE = 2.28 ± 0.02 eV

CC(C)(C(N)[C:2]#[N:3])[NH2:1]>>CC1(C)C(N)[C:2](=[NH:3])[NH:1]1
broken N1-H4; formed N1-C2, N3-H4
barrier 3.70 ± 0.02 eV, ΔE = 0.56 ± 0.02 eV

CC(C)(N)[CH:1](N)C#[N:2]>>CC(C)(N)[C:1](N)=C=[NH:2]
broken C1-H3; formed N2-H3
barrier 3.98 ± 0.02 eV, ΔE = 1.26 ± 0.02 eV